Retro-[2+2] cycloaddition, calculated barrier and reaction energy (gas phase, no zero-point energy; products apart; closed-shell steps only)

(barrier, reaction energy; kcal/mol)
- C=C1C[C@H]2C(=S)O[C@@]12F → C=C1CC=C1F.O=C=S: 33.9 ± 2.1, -14.0 ± 0.6
- O=C=C1COC1=S → C=C=C=O.O=C=S: 36.3 ± 0.5, -4.2 ± 0.5
- OC1OCS1 → C=O.OC=S: 36.3 ± 0.4, 6.0 ± 0.4
- CP[C@@H]1[C@@H](C)O[C@H]1O → C/C=C/PC.O=CO: 49.3 ± 0.6, -5.9 ± 0.6
- CSC1(S)C[SiH2]N1 → C=C(S)SC.N=[SiH2]: 53.8 ± 0.6, 45.8 ± 0.5
- O=C1C=C(C#CF)C12CCO2 → C=C.O=C1C=C(C#CF)C1=O: 58.9 ± 0.8, 5.8 ± 0.8